Calculated reaction energies (electronic energies, gas phase; relative to the pair in contact; products in contact; closed-shell steps only; ±3 kJ/mol)

product, reaction energy (kJ/mol)

From C[Si](C)(Cc1ccco1)OO.[Cl-]
C[Si-]1(C)(Cl)OO1.Cc1ccco1	-67
C.C[Si-]1(Cl)(Cc2ccco2)OO1	-61

---

From C=[N+]([O-])[O-].CC#CC(C)Br
C=[N+]([O-])OC(C)=C=CC.[Br-]	-69
C=CC#CC.C=[N+]([O-])O.[Br-]	-78  (loss of bromide)
C=[N+]([O-])OC.C[C-]=C=CBr	+196  (substitution at carbon)

---

From C[N+](C)=CC=[PH](C)C.N
CN(C)/C=C/[NH3+].CPC	+112  (substitution at carbon)
CN(C)C(=[NH2+])C=[PH](C)C.[H][H]	+84